Calculated reactions, lowest barriers found (electronic energies, gas phase; products apart; closed-shell steps only; from a machine-learned potential, ±0.5 kcal/mol)

reaction, reaction energy, barrier (kcal/mol)
NOCC1CNC1>>C=C1CNC1.NO  17.8  70.7
NOCC1CNC1>>NOC1CCNC1  -22.7  93.4